Isomers, calculated energies in eV (electronic energies, gas phase; best shapes found)

isomer,energy
CSC1CCCO1,0.00
C=CCC(O)SC,0.39 ± 0.02
CS/C=C/CCO,0.48 ± 0.02
CS/C=C\CCO,0.49 ± 0.02
C[S+]1[CH-]CCCO1,2.15 ± 0.02

isomer,energy
CCC1(CO)SC1(C)C,0.00
C=CC(CO)C(C)(C)S,0.38 ± 0.03
C/C=C(/CO)C(C)(C)S,0.48 ± 0.03

isomer,energy
C=C1C(=O)C(Cl)=C(F)C1C,0.00
CC1=C(C)C(F)=C(Cl)C1=O,0.13 ± 0.03
C[C@@]12C[C@@H]1C(=O)C(Cl)=C2F,0.35 ± 0.03
C=C1C(O)=C(Cl)[C@@]2(F)C[C@@H]12,0.88 ± 0.03
C=C=C(O)/C(Cl)=C(/F)C=C,2.12 ± 0.03

isomer,energy
CCN1COC2CC2=N1,0.00
CCN1COC2(C=C2)N1,0.23 ± 0.03
CCN(CO)N=C1C=C1,0.42 ± 0.03

isomer,energy
C=C[C@@H]1S[C@@](C)(O)C(=C)C1=O,0.00
C=C(O)SC1CCC(=C)C1=O,0.11 ± 0.03
C=C/C=C(\O)C(=C)CC(O)=S,0.37 ± 0.03
C=C=C(O)C(C=C)SC(=C)O,2.08 ± 0.03

isomer,energy
CC(=O)OC1CCCO1,0.00
COC(=O)C1CCCO1,0.45 ± 0.02
COC(=O)/C=C\CCO,0.78 ± 0.02
C=CCC(O)C(=O)OC,0.82 ± 0.02
CO/C(O)=C/CCC=O,1.42 ± 0.02
CO/C(O)=C1/CCCO1,1.67 ± 0.02
CO[C@]1(O)[C@@H]2CC[C@H]1O2,1.94 ± 0.02
CO[C@@H]1O[C@H]1CCC=O,2.09 ± 0.02